Easiest reactions found, calculated (gas phase, electronic energies; relative to separate molecules; ±4 kJ/mol)

reaction, barrier, reaction energy (kJ/mol)
CC(N)C(=S)S.CC1(CN)CS1 -> C[C@H]([NH2+]C[C@@](C)([S-])CN)C(=S)S | 195 | 2